Lowest calculated barriers found (gas phase, electronic energies; products apart; closed-shell steps only)

From C=CC/C(C)=C/[Si](C)(C)C

| product | barrier (kcal/mol) | reaction energy (kcal/mol) | kind |
|---|---|---|---|
| C=CC.CC#C[Si](C)(C)C | 58.7 ± 0.7 | +23.7 ± 0.7 | loss of propene |
| C=C1CCCC1[Si](C)(C)C | 67.7 ± 2.1 | -15.7 ± 0.7 |  |
| C.C=CCC(=C)C=[Si](C)C | 78.6 ± 0.7 | +47.1 ± 0.7 | loss of methane |
| C[C@H]1CC=C[C@@H]1[Si](C)(C)C | 105.5 ± 0.7 | -16.8 ± 0.7 |  |